Calculated relative energies of isomers, kcal/mol (gas phase, electronic energies; best shapes found; machine-learned potential, ±0.5 kcal/mol)

isomer,energy
C/C=C/C=O,0
C=C=C(C)O,24
CC#CCO,27
C/C=C1\CO1,34

isomer,energy
C[C@H]1C[C@@H](F)C[C@@]2(CS2)C1,0
C[C@@H]1C=C(CS)C[C@H](F)C1,4
C[C@H]1C[C@@H](F)C[C@H]2CS[C@@H]21,9

isomer,energy
Cc1csc(=O)o1,0
C=C1COC(=O)S1,9
O=C1O[C@@H]2C[C@@H]2S1,19
O=C(O)SC1C=C1,49
O=C(S)OC1C=C1,56

isomer,energy
Cc1ccc(C)o1,0
C=C=C(C)C(C)=O,27
CC#CCC(C)=O,30
CC#C/C=C(\C)O,36
C=C(O)CC#CC,41
CC(=O)C1C=C1C,46
C=C=C1CC1(C)O,63
CC1=C=CC(C)O1,67

isomer,energy
CNPOC(=O)O,0
CNOC(=O)PO,56
CNOC(=O)OP,58
CNOC1(O)OP1,88
CNO/C(O)=[PH+]\[O-],92

isomer,energy
NC1=CCCC1,0
CCCC=C=N,23
CCCC#CN,34
CC/C=C\[C]N,48

isomer,energy
COCC#CC(C)=O,0
COCC#CCC=O,4
COC=C=C=CCO,19
COCC#CC1CO1,28
COCC1=C=CCO1,38

isomer,energy
CCC1CC(=O)SB(N)N1,0
C=C1OC(CC)NB(N)S1,22
CC/C=N/B(N)SC(C)=O,26
C=C(O)SB(N)/N=C/CC,38
C=C(O)SB(N)/N=C\CC,39
C#CSB(N)NC(O)CC,48
CCC1N[B-](=N)[S+]=C(C)O1,62

isomer,energy
CCCC(C)C(=O)C(=S)CC,0
C/C=C1/S[C@@](C)(CCC)[C@H]1O,10
C=C(CCC)C(O)C(=S)CC,12
C=C(CCC)/C(O)=C(\S)CC,13

isomer,energy
NC1=PCCC1=O,0
N=C1PCC=C1O,13
N=C1PCCC1=O,14
N#CC(=O)CCP,23
C=PC(=N)C(C)=O,31
N=C1P2CCC12O,46
OC12CCPC1=N2,61
N#CPCC[C]O,68